Hydrogen shift, calculated barrier (gas phase, electronic energies; closed-shell steps only)

(barrier; kcal/mol)
C[C@@H](Cl)[C@@]1(O)OCCC1=O>>C[C@@H](Cl)[C@@]1(O)[OH+]CC=C1[O-]  74 ± 1
CC1(Cl)C[SiH2]CC(=C=O)S1>>CC1(Cl)C[SiH2]C=C([C-]=O)[SH+]1  79 ± 1
CC1(F)CSC=CN1>>CC1(F)C[SH+]C=C[N-]1  56 ± 1
FC1(Cl)CC#[N+][N-]1>>FC1(Cl)C=C=NN1  59 ± 2
C=C1SCCN1CC>>C=C1S[CH-]C[NH+]1CC  75 ± 1
C[C@@H]1OC[SiH2][C@@H](C)O1>>C[C@@H]1OC[SiH-][C@@H](C)[OH+]1  68 ± 1